Computed barriers for different R in [R]OC(=O)CC(=O)O (gas phase, electronic energies; closed-shell steps only; lowest routes found)

R = trifluoromethoxy: O=C(O)CC(=O)OOC(F)(F)F → O=C=CC(=O)O.OOC(F)(F)F

barrier, kJ/mol
CC#COC(=O)CC(=O)O → CC#CO.O=C=CC(=O)O: 259 ± 2
O=C(O)CC(=O)OOC(F)(F)F → O=C=CC(=O)O.OOC(F)(F)F: 264 ± 4
CS(=O)OC(=O)CC(=O)O → CS(=O)O.O=C=CC(=O)O: 267 ± 3
O=C(O)CC(=O)OC(F)F → O=C=CC(=O)O.OC(F)F: 270 ± 3
O=C(O)CC(=O)Oc1cccs1 → O=C=CC(=O)O.Oc1cccs1: 277 ± 4
CP(C)OC(=O)CC(=O)O → CP(C)O.O=C=CC(=O)O: 277 ± 3
C[Si](C)(C)OC(=O)CC(=O)O → C[Si](C)(C)O.O=C=CC(=O)O: 281 ± 3
O=C(O)CC(=O)Oc1ccc(Cl)cc1 → O=C=CC(=O)O.Oc1ccc(Cl)cc1: 285 ± 4
O=C(O)CC(=O)OC1CC1 → O=C=CC(=O)O.OC1CC1: 286 ± 2
COCOC(=O)CC(=O)O → COCO.O=C=CC(=O)O: 286 ± 2
C=CCOC(=O)CC(=O)O → C=CCO.O=C=CC(=O)O: 288 ± 2
C=C(C)OC(=O)CC(=O)O → C=C(C)O.O=C=CC(=O)O: 290 ± 2
C#CCOC(=O)CC(=O)O → C#CCO.O=C=CC(=O)O: 293 ± 2
O=C(O)CC(=O)OB(O)O → O=C=CC(=O)O.OB(O)O: 299 ± 3
O=C(O)CC(=O)OO → O=C=CC(=O)O.OO: 303 ± 1
CC(=O)COC(=O)CC(=O)O → CC(=O)CO.O=C=CC(=O)O: 304 ± 2
O=C(O)CC(=O)OCCO → O=C=CC(=O)O.OCCO: 313 ± 2